Calculated barriers (electronic energies, gas phase; ±0.2 kcal/mol)

C=C=CC=C
- C=C1C=CC1: barrier 38.4 kcal/mol  (ring closure (ring of 4))
- C#C/C=C\C: barrier 49.7 kcal/mol  ([1,5] hydrogen shift)
- C1=CCC=C1: barrier 69.1 kcal/mol
- C#C.C#CC: barrier 74.4 kcal/mol  (loss of acetylene)